Calculated start, saddle point and product (gas phase, no zero-point energy; machine-learned potential, ±0.8 kcal/mol)

N[C@H](F)[C@]12CC[C@@H](Cl)C1=NO2 → N[C@H](F)C1=C(N=O)[C@H](Cl)CC1 (ring opening)

19
reactant, positions in Å
N -1.9 -2.0 -0.2
C -1.6 -0.6 -0.3
F -2.2 0.1 -1.3
C -0.1 -0.4 -0.4
C 0.7 -0.4 0.9
C 0.8 1.1 1.2
C 1.1 1.8 -0.1
Cl 2.8 2.3 -0.4
C 0.6 0.8 -1.1
N 1.1 0.0 -2.0
O 0.4 -1.2 -1.5
H -2.8 -2.1 -0.1
H -1.5 -2.4 -1.1
H -1.9 -0.1 0.7
H 0.3 -1.0 1.7
H 1.7 -0.8 0.7
H -0.1 1.5 1.6
H 1.6 1.3 1.9
H 0.5 2.8 -0.2

19
transition state, 28 kcal/mol above the reactant
N -1.5 -2.2 -0.3
C -1.5 -0.8 -0.3
F -2.2 -0.2 -1.4
C -0.1 -0.3 -0.2
C 0.6 -0.2 1.1
C 0.8 1.3 1.3
C 1.1 1.8 -0.2
Cl 2.9 1.9 -0.4
C 0.5 0.8 -1.0
N 0.6 0.3 -2.2
O 0.3 -0.9 -2.1
H -2.5 -2.5 -0.2
H -1.1 -2.5 -1.1
H -2.1 -0.4 0.6
H -0.0 -0.7 1.9
H 1.5 -0.7 1.1
H -0.1 1.8 1.6
H 1.6 1.5 2.0
H 0.8 2.8 -0.3

19
product, -8 kcal/mol relative to the reactant
N -0.7 -2.4 -0.6
C -1.4 -1.2 -0.2
F -2.3 -0.8 -1.1
C -0.4 -0.1 0.1
C 0.1 0.2 1.5
C 0.7 1.6 1.3
C 1.1 1.7 -0.2
Cl 2.9 1.1 -0.4
C 0.2 0.7 -0.8
N 0.1 0.7 -2.3
O -0.1 -0.4 -2.8
H -1.4 -3.2 -0.6
H -0.2 -2.3 -1.4
H -1.9 -1.4 0.7
H -0.8 0.3 2.2
H 0.8 -0.5 1.8
H 0.0 2.4 1.5
H 1.6 1.7 2.0
H 1.1 2.7 -0.6

Changing bonds at start, saddle and product (Å; atoms numbered as listed): C4–O11 1.46, 2.06, 2.86


CCS[C@H](/C=N/C)O[C@@H](C)F → CC=S.CN/C=C/OC(C)F

25
reactant, positions in Å
C -2.3 0.8 2.7
C -0.8 0.7 2.4
S -0.4 -0.9 1.6
C 0.5 -0.4 0.1
C -0.5 0.3 -0.8
N -0.5 1.6 -0.8
C -1.5 2.2 -1.6
O 1.0 -1.5 -0.4
C 2.1 -1.4 -1.2
C 2.6 -2.7 -1.6
F 1.8 -0.6 -2.3
H -2.5 1.7 3.2
H -2.9 0.7 1.8
H -2.5 -0.0 3.4
H -0.5 1.5 1.6
H -0.2 0.8 3.3
H 1.3 0.3 0.4
H -1.1 -0.3 -1.3
H -1.1 2.9 -2.3
H -2.2 2.8 -1.0
H -2.1 1.4 -2.2
H 2.9 -0.8 -0.7
H 3.5 -2.6 -2.3
H 2.9 -3.3 -0.7
H 1.8 -3.3 -2.2

25
transition state, 41 kcal/mol above the reactant
C -2.4 0.9 2.4
C -0.9 0.7 2.2
S -0.3 -0.8 1.6
C 0.7 -0.3 -0.1
C -0.2 0.4 -0.8
N -0.6 1.6 -0.3
C -1.8 2.3 -0.8
O 1.1 -1.6 -0.6
C 2.3 -1.6 -1.4
C 2.7 -3.0 -1.6
F 2.1 -0.9 -2.6
H -2.6 2.0 2.5
H -2.9 0.5 1.6
H -2.7 0.4 3.3
H -0.6 1.5 0.8
H -0.2 1.2 2.8
H 1.6 0.2 0.3
H -0.9 -0.1 -1.6
H -1.5 3.2 -1.3
H -2.4 2.5 0.0
H -2.3 1.6 -1.5
H 3.0 -1.0 -0.8
H 3.6 -3.0 -2.2
H 2.9 -3.5 -0.7
H 1.9 -3.5 -2.1

25
product, +24 kcal/mol relative to the reactant
C -2.7 1.5 3.2
C -1.3 1.2 3.1
S -0.6 -0.2 2.5
C 0.9 -0.4 -0.8
C -0.1 0.3 -1.2
N -0.5 1.5 -0.7
C -1.9 1.7 -0.6
O 1.3 -1.6 -1.4
C 2.6 -1.7 -1.8
C 2.9 -3.1 -2.2
F 2.8 -0.8 -2.8
H -3.0 2.4 2.7
H -3.3 0.7 2.7
H -3.0 1.6 4.2
H -0.0 1.7 0.2
H -0.6 1.9 3.5
H 1.5 -0.2 0.1
H -0.6 -0.0 -2.1
H -2.2 2.7 -0.2
H -2.4 0.9 0.1
H -2.4 1.6 -1.6
H 3.3 -1.3 -1.0
H 3.9 -3.2 -2.6
H 2.8 -3.8 -1.3
H 2.2 -3.4 -3.0

Changing bonds at start, saddle and product (Å; atoms numbered as listed): C2–H15 1.09, 1.61, 3.21; S3–C4 1.82, 2.12, 3.60; N6–H15 2.44, 1.12, 1.01


C=C=C(C)SC(=C)CC → CC#CCCC(=S)CC ([3,3] sigmatropic shift)

21
reactant, positions in Å
C -2.4 0.4 -0.6
C -1.3 1.0 -0.3
C -0.2 1.6 0.1
C 0.2 3.0 -0.4
S 1.1 0.9 1.1
C 0.6 -0.8 1.2
C -0.3 -1.2 2.1
C 1.3 -1.7 0.2
C 1.0 -1.4 -1.2
H -3.3 0.5 -0.0
H -2.4 -0.2 -1.5
H -0.7 3.4 -0.9
H 1.1 3.0 -1.1
H 0.4 3.6 0.4
H -0.5 -2.2 2.2
H -0.7 -0.5 2.8
H 2.4 -1.7 0.4
H 1.0 -2.7 0.5
H 1.2 -0.4 -1.5
H -0.1 -1.5 -1.4
H 1.5 -2.1 -1.9

21
transition state, 23 kcal/mol above the reactant
C -2.0 -0.1 0.2
C -1.4 1.1 -0.1
C -0.4 1.8 0.0
C 0.2 3.1 -0.4
S 1.1 0.9 1.1
C 0.6 -0.7 1.1
C -0.7 -1.0 1.5
C 1.2 -1.7 0.1
C 1.1 -1.3 -1.3
H -2.8 -0.1 0.9
H -2.0 -0.9 -0.5
H -0.6 3.7 -1.0
H 1.0 3.0 -1.1
H 0.5 3.7 0.4
H -1.1 -2.0 1.5
H -1.1 -0.4 2.4
H 2.3 -1.7 0.4
H 0.9 -2.7 0.3
H 1.4 -0.3 -1.5
H 0.0 -1.4 -1.6
H 1.6 -2.0 -2.0

21
product, -6 kcal/mol relative to the reactant
C -1.5 -0.5 0.5
C -1.3 0.8 -0.1
C -1.2 1.9 -0.5
C -0.9 3.2 -1.1
S 1.9 0.3 1.9
C 0.9 -0.7 1.3
C -0.6 -0.8 1.7
C 1.3 -1.7 0.2
C 1.5 -1.1 -1.2
H -2.5 -0.6 0.9
H -1.4 -1.3 -0.3
H -1.8 3.6 -1.6
H -0.1 3.2 -1.8
H -0.6 3.9 -0.3
H -0.8 -1.8 2.1
H -0.7 -0.0 2.5
H 2.2 -2.2 0.5
H 0.5 -2.5 0.1
H 2.3 -0.3 -1.1
H 0.6 -0.6 -1.5
H 1.8 -1.8 -1.9

Bond lengths, start to saddle to product (Å; atoms in order): C3–S5 1.78, 2.05, 4.24; C1–C7 3.79, 1.95, 1.54